Calculated barriers (gas phase, electronic energies; closed-shell steps only; machine-learned potential)

Start: O=NOC/C=C\Cc1ccccc1
1. N=O.O=C/C=C\Cc1ccccc1; barrier 170 ± 4 kJ/mol

Start: C/C=C(/CC)CCCC
1. CC[C@@H]1CC[C@@H](C)[C@@H]1C; barrier 440 ± 2 kJ/mol

Start: NC/C=C/CO[N+](=O)[O-]
1. NC/C=C/C=O.O=NO; barrier 182 ± 3 kJ/mol
2. C=C=CCN.O=[N+]([O-])O; barrier 256 ± 3 kJ/mol